Calculated reactions (gas phase, no zero-point energy; machine-learned potential, ±2 kJ/mol)

N#C/[CH:1]=C/[O:2][CH2:3][CH3:4] → N#C[CH2:1]C=[O:2].[CH2:3]=[CH2:4] (loss of ethylene): broken O2–C3, C4–H5; formed C1–H5; Ea = 217 kJ/mol

N#C/C=C/[O:1][CH2:2][CH3:3] → N#C/C=C/[OH:1].[CH2:2]=[CH2:3] (loss of ethylene): broken O1–C2, C3–H4; formed O1–H4; Ea = 286 kJ/mol

C[CH2:2]O/[CH:1]=C/C#[N:3] → C[C@H:2]1O[C@@H:1]1C=C=[NH:3] (rearrangement): broken C2–H4; formed C1–C2, N3–H4; Ea = 413 kJ/mol

CCO/C=[CH:1]/C#[N:2] → CCOC=[C:1]=C=[NH:2] (rearrangement): broken C1–H3; formed N2–H3; Ea = 440 kJ/mol